Calculated reaction energies (gas phase, no zero-point energy; products apart; closed-shell steps only; ±0.6 kcal/mol)

C=CCCOCS(C)=O

| product | reaction energy (kcal/mol) |
|---|---|
| C=CCCO[CH-][S+](C)O | +30 |
| C=CCCOC[S+]([CH2-])O | +29 |
| CC1CCO[CH-][S+](C)O1 | +19 |
| C=CCC=O.[CH2-][S+](C)O | +29 |
| CS(=O)C1CCCCO1 | -25 |

CC(=O)CCOCC=O

| product | reaction energy (kcal/mol) |
|---|---|
| CC1(O)CCOC=CO1 | +3 |
| C=CC(C)=O.O=CCO | +13 |
| C=CO.CC(=O)CC=O | +13 |
| CC(=O)CCO/C=C/O | +10 |
| C=C(O)CCOCC=O | +13 |
| CC(=O)C[C@H]1OC[C@H]1O | +4 |
| C.O=C=CCOCC=O | +28 |

C=CCOCBr

| product | reaction energy (kcal/mol) |
|---|---|
| C=CC.O=CBr | +1 |
| BrC1CCOC1 | -16 |
| C=CCBr.C=O | +12 |
| C/C=C/OCBr | -2 |
| C=C=C.OCBr | +27 |

C=CCCOC[SiH3]

| product | reaction energy (kcal/mol) |
|---|---|
| C1CC[SiH2]COC1 | -24 |
| C=CCCO[SiH2]C | -47 |
| C=CCC[SiH3].C=O | +7 |

COCc1cccs1

| product | reaction energy (kcal/mol) |
|---|---|
| C=C1CC=CS1.C=O | +28 |
| C1=CC2(COC2)SC1 | +21 |
| C.O=Cc1cccs1 | -5 |
| CO/C=C1\C=CCS1 | +15 |
| COC=C=C/C=C\S | +47 |
| CO/C=C1/C=CCS1 | +13 |
| COCC=C=CC=S | +47 |
| C=C=CC(=S)COC | +47 |

FC(F)(F)c1ccc(COCC2CO2)cc1

| product | reaction energy (kcal/mol) |
|---|---|
| [CH2-]/[O+]=C\COCc1ccc(C(F)(F)F)cc1 | +45 |
| CC(=O)COCc1ccc(C(F)(F)F)cc1 | -26 |
| OC/C=C/OCc1ccc(C(F)(F)F)cc1 | -12 |

C=C(C)COCc1ccc(C)cc1

| product | reaction energy (kcal/mol) |
|---|---|
| C=C1COC[C@H]2C=CC(C)=C[C@@H]2C1 | +20 |

C#CCCOCS(C)(=O)=O

| product | reaction energy (kcal/mol) |
|---|---|
| C#CCCOC=S(C)(=O)O | +52 |
| C#CCCOCS(=C)(=O)O | +46 |
| C#CCC=O.C=S(C)(=O)O | +48 |
| C=C1CCOC=S(C)(=O)O1 | +27 |